Calculated barriers (gas phase, no zero-point energy; closed-shell steps only)

Reactions of OB(O)CCCCl
  C=CCB(O)O.Cl   activation energy 243 ± 2 kJ/mol
  CC(Cl)CB(O)O   activation energy 264 ± 2 kJ/mol
  Cl.OB(O)C1CC1   activation energy 278 ± 2 kJ/mol
  Cl.OB1CCCO1   activation energy 282 ± 2 kJ/mol
  CCCCl.O=BO   activation energy 291 ± 2 kJ/mol
  C=CCCl.OBO   activation energy 294 ± 2 kJ/mol
  C=CB(O)O.CCl   activation energy 387 ± 9 kJ/mol


Reactions of S=CC1=C(Cl)C(Cl)CO1
  Cl.S=Cc1occc1Cl   activation energy 168 ± 3 kJ/mol
  ClS/C=C1/OCC=C1Cl   activation energy 187 ± 3 kJ/mol
  O=C(C=S)[C@]1(Cl)C[C@@H]1Cl   activation energy 256 ± 3 kJ/mol
  S/C=C1\OCC(Cl)=C1Cl   activation energy 274 ± 3 kJ/mol
  C/C(Cl)=C(/Cl)C(=O)C=S   activation energy 311 ± 3 kJ/mol


Reactions of C=COC#CC#N
  C#C.N#CC=C=O   activation energy 185 ± 2 kJ/mol
  C#C.N#CC#CO   activation energy 305 ± 2 kJ/mol


Reactions of C=C(CF)CC[O-]
  C=C([CH-]F)CCO   activation energy 48 ± 2 kJ/mol
  [CH-]=C(CF)CCO   activation energy 78 ± 2 kJ/mol
  C=C1CCOC1.[F-]   activation energy 84 ± 2 kJ/mol
  C=C([CH-]CO)CF   activation energy 139 ± 2 kJ/mol
  C=C(CF)C[CH-]O   activation energy 255 ± 2 kJ/mol